Dissociation, calculated (gas phase, electronic energies; products in contact; from a machine-learned potential, ±0.6 kcal/mol)

barrier, reaction energy in kcal/mol
CC#CCC(C)(N)[O-]>>C=C=[C-]C.CC(N)=O  19.5  -4.4
CC(N)([O-])Cc1ccccc1>>CC(N)=O.[CH2-]c1ccccc1  19.5  -2.8
CC(N)([O-])Cc1ccc(F)cc1>>CC(N)=O.[CH2-]c1ccc(F)cc1  18.8  +0.3
C=C(C)CC(C)(N)[O-]>>C=C([CH2-])C.CC(N)=O  14.2  +1.1
C#CCC([O-])(OO)SC>>C#CCC(=O)OO.C[S-]  7.8  +2.6
C/C(N)=C/C(Cl)(Br)CF>>CC(=[NH2+])/C=C(/Br)CF.[Cl-]  18.3  +10.6
CC(N)([O-])Cc1ccncc1>>C=C1C=C[N-]C=C1.CC(N)=O  12.5  -8.6
C#CCC(C)(N)[O-]>>CC(N)=O.[CH-]=C=C  11.8  -8.3
CC(N)([O-])Cc1ccc(Cl)cc1>>CC(N)=O.[CH2-]c1ccc(Cl)cc1  17.4  -4.2
CC(N)([O-])CC(N)=O>>C=C(N)[O-].CC(N)=O  23.3  +2.9